O/C=C\F with 8 partners: lowest computed barriers found (gas phase, electronic energies; relative to separate molecules)

N,N-dimethylvinylamine: C[C@H]([C@@H](F)C=O)N(C)C, barrier 76 ± 3 kJ/mol, ΔE -118 ± 3 kJ/mol
cyclopentadiene: O[C@H]1[C@@H](F)[C@H]2C=C[C@@H]1C2, barrier 90 ± 3 kJ/mol, ΔE -123 ± 3 kJ/mol
1,3-butadiene: O[C@H]1CC=CC[C@H]1F, barrier 113 ± 2 kJ/mol, ΔE -197 ± 2 kJ/mol
hydrogen chloride: OC(Cl)CF, barrier 130 ± 1 kJ/mol, ΔE -80 ± 1 kJ/mol
vinyl alcohol: O=CCC(O)CF, barrier 131 ± 2 kJ/mol, ΔE -143 ± 2 kJ/mol
aniline: NC1=CC=C[C@H]([C@H](F)C=O)C1, barrier 178 ± 3 kJ/mol, ΔE -4 ± 3 kJ/mol
hydrogen sulfide: OC(S)CF, barrier 193 ± 1 kJ/mol, ΔE -85 ± 2 kJ/mol
methanol: COC(O)CF, barrier 212 ± 2 kJ/mol, ΔE -97 ± 2 kJ/mol